Isomers, calculated energies in kcal/mol (gas phase, electronic energies; best shapes found; from a machine-learned potential, ±0.8 kcal/mol)

| isomer | energy |
|---|---|
| O=C(Br)C1(Cl)C=CNC1=O | 0.0 |
| O=C(Br)C1(Cl)CC=NC1=O | 5.4 |
| O=C=NC1CC(Cl)=C(Br)O1 | 15.4 |
| [C-]#[N+]C(=O)C(C)(Cl)C(=O)Br | 29.7 |

| isomer | energy |
|---|---|
| COC/N=C/C(C)CC(C)=O | 0.0 |
| COC/N=C/C(C)CCC=O | 8.8 |
| COC/N=C/C(C)/C=C/CO | 21.2 |
| COC/N=C/C(C)/C=C\CO | 22.8 |
| COC/N=C/[C@H](C)C[C@H]1CO1 | 30.5 |